Computed reactions, easiest found (gas phase, electronic energies; products apart; closed-shell steps only; from a machine-learned potential)

Reactions of C=C[C@@]1(C)SN=CC[C@@]1(S)Cl
→ C=CC1(C)SN=CCC1=S.Cl: Ea = 35.5 ± 0.8 kcal/mol, ΔE +12.1 ± 0.8 kcal/mol
→ C/C=C(\C)S/N=C\CC(=S)Cl: Ea = 41.1 ± 0.8 kcal/mol, ΔE +13.5 ± 0.8 kcal/mol
→ C=CC1(C)SN=CC=C1S.Cl: Ea = 45.2 ± 0.8 kcal/mol, ΔE +10.4 ± 0.8 kcal/mol
→ CC1[S+]2[N-]C=CC(S)(Cl)C12C: Ea = 45.3 ± 0.8 kcal/mol, ΔE +25.9 ± 0.8 kcal/mol
→ C=C[C@@]1(C)SN[C@H]2C[C@]1(Cl)S2: Ea = 53.8 ± 0.8 kcal/mol, ΔE +8.7 ± 0.8 kcal/mol
→ C=CC(C)S/N=C\CC(=S)Cl: Ea = 78.0 ± 0.8 kcal/mol, ΔE +16.6 ± 0.8 kcal/mol
→ C=CC(C)(S/N=C\C)C(=S)Cl: Ea = 87.8 ± 0.8 kcal/mol, ΔE +17.1 ± 0.8 kcal/mol

Reactions of C[C@@H]1CN=C[C@@]2(CO2)[Si@@]1(O)S
→ C[C@H](C/N=C\[C@@H]1CO1)[Si](O)=S: Ea = 47.5 ± 0.8 kcal/mol, ΔE +12.6 ± 0.8 kcal/mol
→ CCC/N=C\C1([Si](O)=S)CO1: Ea = 52.6 ± 0.8 kcal/mol, ΔE +17.9 ± 0.8 kcal/mol
→ C[C@@H]1C=NC=C(CO)[Si@@]1(O)S: Ea = 62.6 ± 0.8 kcal/mol, ΔE -18.3 ± 0.8 kcal/mol
→ COC1=CN=C[C@@H](C)[Si@]1(O)S: Ea = 70.9 ± 0.8 kcal/mol, ΔE -8.3 ± 0.8 kcal/mol
→ C[C@@H]1CN=C=C(CO)[Si@@]1(O)S: Ea = 75.9 ± 0.8 kcal/mol, ΔE +4.2 ± 0.8 kcal/mol

Reactions of CPN1CCNC1C
→ C/C=N\CCNPC: Ea = 55.1 ± 0.6 kcal/mol, ΔE +11.2 ± 0.6 kcal/mol
→ C=P.CC1NCCN1: Ea = 59.5 ± 0.6 kcal/mol, ΔE +34.3 ± 0.6 kcal/mol
→ C/C=N/CCNPC: Ea = 64.6 ± 0.6 kcal/mol, ΔE +6.1 ± 0.6 kcal/mol
→ C.CPN1C=NCC1: Ea = 83.9 ± 0.7 kcal/mol, ΔE +5.1 ± 0.6 kcal/mol
→ C.CPN1[CH-][NH+]=CC1: Ea = 86.6 ± 0.6 kcal/mol, ΔE +54.1 ± 0.6 kcal/mol
→ C=NC(C)N(C)PC: Ea = 107.8 ± 0.6 kcal/mol, ΔE +15.1 ± 0.6 kcal/mol

Reactions of COC(Cl)(CN)/N=C\Br
→ Br.[C-]#[N+]C(Cl)(CN)OC: Ea = 34.5 ± 0.8 kcal/mol, ΔE +22.9 ± 0.7 kcal/mol

Reactions of OC1OC(F)=C(Cl)O1
→ O=COC(Cl)C(=O)F: Ea = 23.8 ± 0.6 kcal/mol, ΔE -34.2 ± 0.6 kcal/mol
→ O=COC(F)C(=O)Cl: Ea = 31.0 ± 0.6 kcal/mol, ΔE -29.8 ± 0.6 kcal/mol
→ O=CO/C(F)=C(\O)Cl: Ea = 32.9 ± 0.6 kcal/mol, ΔE -9.2 ± 0.6 kcal/mol
→ O=C(F)[C@@]1(Cl)O[C@@H]1O: Ea = 42.0 ± 0.6 kcal/mol, ΔE -11.0 ± 0.6 kcal/mol

Reactions of CCC(=N)SC(C)(Cl)COC
→ C=C(Cl)COC.CCC(N)=S: Ea = 55.9 ± 0.8 kcal/mol, ΔE +13.9 ± 0.8 kcal/mol
→ CC=C=N.COCC(C)(S)Cl: Ea = 68.2 ± 0.8 kcal/mol, ΔE +33.4 ± 0.8 kcal/mol
→ CC.COCC(C)(Cl)SC#N: Ea = 102.1 ± 0.8 kcal/mol, ΔE +11.7 ± 0.8 kcal/mol

Reactions of C/C=C(\CC)NCN
→ C=N.CCC(=N)CC: Ea = 45.2 ± 0.6 kcal/mol, ΔE +14.2 ± 0.6 kcal/mol
→ C/C=C(\CC)[N-]C[NH3+]: Ea = 52.1 ± 0.6 kcal/mol, ΔE +47.8 ± 0.6 kcal/mol
→ C=N/C(=C/C)CC.N: Ea = 55.0 ± 0.6 kcal/mol, ΔE +14.3 ± 0.6 kcal/mol
→ CCC(CC)=NCN: Ea = 62.5 ± 0.6 kcal/mol, ΔE -2.1 ± 0.6 kcal/mol
→ C/C=C(/N)CC.C=N: Ea = 62.6 ± 0.6 kcal/mol, ΔE +19.0 ± 0.6 kcal/mol
→ CC[C@@H]1NCN[C@H]1C: Ea = 83.4 ± 0.6 kcal/mol, ΔE -7.4 ± 0.6 kcal/mol

Reactions of C=C1C[C@@H](C)N[C@@H]1OC
→ C=O.CC1=CNC(C)C1: Ea = 43.5 ± 0.6 kcal/mol, ΔE +10.6 ± 0.6 kcal/mol
→ C=C1C=NC(C)C1.CO: Ea = 49.1 ± 0.6 kcal/mol, ΔE +10.0 ± 0.6 kcal/mol
→ C=CNC(OC)C(=C)C: Ea = 68.3 ± 0.7 kcal/mol, ΔE +15.3 ± 0.6 kcal/mol
→ C=C(C)C(/N=C/C)OC: Ea = 73.4 ± 0.6 kcal/mol, ΔE +10.8 ± 0.6 kcal/mol
→ C=CCC(=C)C(N)OC: Ea = 74.5 ± 0.6 kcal/mol, ΔE +14.4 ± 0.6 kcal/mol
→ CO/C=C(\C)CC(C)=N: Ea = 79.5 ± 2.1 kcal/mol, ΔE +4.5 ± 0.6 kcal/mol
→ CO[C@H]1N2[C@H](C)C[C@@]12C: Ea = 89.7 ± 0.7 kcal/mol, ΔE +27.7 ± 0.6 kcal/mol
→ CO[C@H]1N[C@H]2C[C@]1(C)C2: Ea = 102.5 ± 0.6 kcal/mol, ΔE +10.6 ± 0.6 kcal/mol